Isomers by computed energy, kcal/mol (electronic energies, gas phase; best shapes found; ±0.6 kcal/mol)

| isomer | energy |
|---|---|
| C=C1CC=C(F)S1 | 0.0 |
| CC1=C(C(F)=S)C1 | 34.2 |
| CC(=S)CC#CF | 43.3 |
| CC12CC1=C(F)S2 | 63.0 |

| isomer | energy |
|---|---|
| C/C(=C/N)C(C)(F)F | 0.0 |
| C/C(=C\F)C(C)(N)F | 5.2 |
| C/C(F)=C(/C)C(N)F | 5.7 |
| C[C@@H](F)[C@]1(C)N[C@H]1F | 20.5 |
| C[C@@H](F)[C@]1(C)N[C@@H]1F | 21.4 |

| isomer | energy |
|---|---|
| C[C@H]1[C@@H]2CC[C@H]1C(=O)C[C@H]2O | 0.0 |
| CCOC1=CCC=CC(O)C1 | 37.0 |
| C[C@@H]1OC2=CCC[C@@H]1[C@H](O)C2 | 50.3 |

| isomer | energy |
|---|---|
| CC1CC(=O)CN1 | 0.0 |
| CNC1CC(=O)C1 | 21.6 |
| C=CNCC(=C)O | 24.3 |
| O[C@]12CN[C@H](C1)C2 | 26.8 |
| O[C@@]12[CH-][C@@H](C1)[NH2+]C2 | 94.5 |

| isomer | energy |
|---|---|
| C=CC(=O)[C@H]1CN=C[C@]1(C)F | 0.0 |
| C=C=C(O)[C@H]1CN=C[C@]1(C)F | 25.8 |
| C=C=C1O[C@@H]2NC[C@H]1[C@@]2(C)F | 27.0 |

| isomer | energy |
|---|---|
| CC1(C)CN=CO1 | 0.0 |
| C=C(C)CNC=O | 2.2 |
| CC1CN=COC1 | 5.7 |
| CC1=CC(O)NC1 | 8.8 |
| CC(C)=C/N=C\O | 11.4 |
| C=C1CNC(O)C1 | 12.8 |
| C=C(C)C/N=C/O | 14.5 |
| CC1(C)CN1C=O | 18.2 |
| C=C(C)COC=N | 18.5 |

| isomer | energy |
|---|---|
| O=C(CCO)CB(O)O | 0.0 |
| OCC/C(O)=C/B(O)O | 4.8 |
| OC/C=C(\O)CB(O)O | 10.9 |

| isomer | energy |
|---|---|
| N#CNC/C(Cl)=N/S | 0.0 |
| N=C=NC/C(Cl)=N/S | 4.8 |
| N#C[N-]C/C(Cl)=[NH+]/S | 39.7 |
| SNC1(Cl)CN=C=N1 | 60.4 |

| isomer | energy |
|---|---|
| C#CC(=N)C(C)(C)C | 0.0 |
| CC(C)(C)C#CC=N | 0.5 |
| CC1(C)CC12[C-]1C[NH+]12 | 74.9 |
| CC(C)(C)C1=C2[CH-][NH+]21 | 95.0 |

| isomer | energy |
|---|---|
| C/C=C(\C(Cl)=N/O)C(C)CCl | 0.0 |
| C/C=C(\C(Cl)=[NH+]/[O-])C(C)CCl | 11.5 |
| C/C=C(/C[C@@H](C)Cl)[C@@H](Cl)N=O | 16.9 |
| C[C@@H](CCl)/C(=C\Cl)[C@@H](C)N=O | 17.1 |
| C/C=C(/[C@@H](C)CCl)[C@@H](Cl)N=O | 18.2 |
| C/C=C1\C(Cl)[NH+]([O-])C1(C)CCl | 31.0 |